Computed reactions, easiest found (gas phase, no zero-point energy; reactants and products apart; closed-shell steps only)

Start: COC(=O)[C@@H]1O[C@@H]1Oc1ccccc1

| product | reaction energy (kcal/mol) | barrier (kcal/mol) | kind |
|---|---|---|---|
| COC(=O)C(=O)COc1ccccc1 | -14.8 ± 0.6 | 56.0 ± 0.6 |  |
| COC(=O)CC(=O)Oc1ccccc1 | -39.8 ± 0.6 | 65.2 ± 2.1 |  |

* * *

Start: CC(Br)C(O)O.O=C(Br)NP

| product | reaction energy (kcal/mol) | barrier (kcal/mol) | kind |
|---|---|---|---|
| C[C@@H](Br)[C@H](O)O[C@@](O)(Br)NP | 5.7 ± 0.8 | 44.7 ± 0.8 | addition |

* * *

Start: CC(=O)N[C@@H]1O[C@@H]1S(C)(=O)=O

| product | reaction energy (kcal/mol) | barrier (kcal/mol) | kind |
|---|---|---|---|
| CC(=O)/N=C/OC=S(C)(=O)O | 40.8 ± 0.8 | 52.0 ± 0.8 |  |
| C=S(=O)(O)C1OC1NC(C)=O | 47.3 ± 0.8 | 65.4 ± 0.8 | [1,3] hydrogen shift |
| CC(=O)NC1OC1=S(C)(=O)O | 54.4 ± 0.8 | 66.5 ± 0.8 | [1,3] hydrogen shift |
| C=C(O)N[C@@H]1O[C@@H]1S(C)(=O)=O | 24.8 ± 0.8 | 68.7 ± 0.8 | [1,3] hydrogen shift |
| CC(=O)OS(C)(=O)=COC=N | 44.4 ± 0.8 | 79.7 ± 0.8 |  |

* * *

Start: C=CC(=C)C.O=C(O)C1CO1

| product | reaction energy (kcal/mol) | barrier (kcal/mol) | kind |
|---|---|---|---|
| C=CC(C)(C)OC(=O)C1CO1 | -11.8 ± 0.5 | 32.1 ± 0.5 | addition |
| CC1=CCO[C@@](O)([C@@H]2CO2)C1 | -12.0 ± 0.4 | 36.1 ± 0.4 | [4+2] cycloaddition |
| CC1=CC[C@@](O)([C@H]2CO2)OC1 | -11.9 ± 0.4 | 39.2 ± 0.4 | [4+2] cycloaddition |
| C=C(C)CCOC(=O)C1CO1 | -12.0 ± 0.5 | 53.1 ± 0.5 | addition |
| C/C=C(/C)CC1(C(=O)O)CO1 | -24.4 ± 0.4 | 53.4 ± 0.5 | addition |

* * *

Start: FC(F)(F)O[C@@H]1O[C@@H]1c1cccs1

| product | reaction energy (kcal/mol) | barrier (kcal/mol) | kind |
|---|---|---|---|
| O=C(Cc1cccs1)OC(F)(F)F | -34.5 ± 0.9 | 46.9 ± 2.2 |  |
| O=C(COC(F)(F)F)c1cccs1 | -23.5 ± 0.9 | 62.6 ± 0.9 |  |
| FC(F)(F)O[C@H]1C=C2C=C[C@@H](O1)S2 | 49.0 ± 0.9 | 84.2 ± 0.9 | [1,5] shift of a group |

* * *

Start: CCN(C#N)/C(C)=C(/C)Br

| product | reaction energy (kcal/mol) | barrier (kcal/mol) | kind |
|---|---|---|---|
| C/C(=N\C#N)C(C)Br.C=C | 13.5 ± 0.7 | 50.1 ± 0.7 | loss of ethylene |
| C/C(Br)=C(\C)N=C=N.C=C | 23.6 ± 0.7 | 52.0 ± 0.7 | loss of ethylene |
| C/C(=N/C#N)C(C)Br.C=C | 14.3 ± 0.7 | 56.6 ± 0.7 | loss of ethylene |
| [C-]#[N+]C(C)(Br)/C(C)=N/CC | 10.9 ± 0.7 | 61.5 ± 0.7 | [2,3] sigmatropic shift |
| CCN1[C]NC/C1=C(\C)Br | 15.3 ± 0.7 | 73.2 ± 2.1 |  |
| Br.C=C=C(C)N(C#N)CC | 30.9 ± 0.7 | 73.9 ± 0.7 | loss of hydrogen bromide |